Lowest calculated barriers found (electronic energies, gas phase; reactants and products apart; closed-shell steps only)

CCC(C)(C=C(C)C)N(C)C
* C=NC.CC/C(C)=C/C(C)C, Ea = 61.1 ± 0.8 kcal/mol, reaction energy +11.1 ± 0.8 kcal/mol
* C.C=[N+](C)[C-](C=C(C)C)CC, Ea = 75.5 ± 0.8 kcal/mol, reaction energy +36.2 ± 0.8 kcal/mol  (loss of methane)
C=C=NC#CC.CC(=S)PCS
* C=C1N=C=C(C)C(C)(PCS)S1, Ea = 10.2 ± 0.8 kcal/mol, reaction energy -31.7 ± 0.8 kcal/mol  ([4+2] cycloaddition)
* C=C1N=C=C(C)SC1(C)PCS, Ea = 19.3 ± 0.8 kcal/mol, reaction energy -33.5 ± 0.9 kcal/mol  ([4+2] cycloaddition)
* C=CN=C=C(C)P(CS)C(C)=S, Ea = 29.2 ± 2.2 kcal/mol, reaction energy -47.8 ± 0.8 kcal/mol  (addition)
* C=C=N[C]C(C)SCPC(C)=S, Ea = 37.8 ± 0.9 kcal/mol, reaction energy -1.2 ± 0.8 kcal/mol  (addition)
C=C(CO)NC.OC/C(O)=N/S
* CNC(C)(CO)N(S)/C(O)=C\O, Ea = 27.4 ± 0.9 kcal/mol, reaction energy -6.0 ± 0.8 kcal/mol  (addition)
* CN[C@H](CO)C[C@](O)(CO)N=S, Ea = 32.9 ± 0.8 kcal/mol, reaction energy +2.1 ± 2.2 kcal/mol  (addition)
* C/N=C(/CO)CC(O)(CO)NS, Ea = 37.2 ± 0.8 kcal/mol, reaction energy -14.7 ± 0.8 kcal/mol  (addition)
B[C@]1(P)[C@@H](C)[C@@]1(Cl)Br
* BCl.CC1C(P)=C1Br, Ea = 25.6 ± 0.6 kcal/mol, reaction energy +17.3 ± 0.6 kcal/mol
* B=C(P)C(Cl)(Br)CC, Ea = 36.0 ± 0.7 kcal/mol, reaction energy +0.3 ± 0.6 kcal/mol
NCC1NS1.S=C1C=NPC1
* NCC1NS1.SC1=CN=PC1, Ea = 23.5 ± 0.8 kcal/mol, reaction energy -0.4 ± 0.8 kcal/mol
* C1=NPC[C@H]1SNC[C@H]1NS1, Ea = 41.8 ± 0.8 kcal/mol, reaction energy -7.4 ± 0.8 kcal/mol  (addition)
C=C1B[C@]12O[C@H]2C
* C=C=[BH-]C1=[O+]C1C, Ea = 5.9 ± 0.5 kcal/mol, reaction energy -10.1 ± 0.5 kcal/mol  (ring opening)
* CC1O/C1=C1/BC1, Ea = 10.2 ± 0.5 kcal/mol, reaction energy -7.6 ± 0.5 kcal/mol  ([1,3] shift of a group)
* C=C=C1BOC1C, Ea = 12.1 ± 0.6 kcal/mol, reaction energy -67.5 ± 0.5 kcal/mol
* CC(=O)C1=C(C)B1, Ea = 35.1 ± 2.1 kcal/mol, reaction energy -59.2 ± 0.5 kcal/mol
FC1(CS)NO1.O[C@H]1C=C[C@@H]1P
* OC1C=CC1[PH2]1NC(F)(CS)O1, Ea = 31.6 ± 2.2 kcal/mol, reaction energy -65.1 ± 0.9 kcal/mol
C=C=C(F)C1(Cl)CO1
* C=C=C(F)C(=O)CCl, Ea = 47.1 ± 0.6 kcal/mol, reaction energy -24.8 ± 0.6 kcal/mol
* C=C1OCC(Cl)=C1F, Ea = 48.1 ± 0.6 kcal/mol, reaction energy -41.4 ± 0.6 kcal/mol  ([1,3] shift of a group)
* C#C/C(F)=C(/Cl)CO, Ea = 51.9 ± 2.1 kcal/mol, reaction energy -13.1 ± 0.6 kcal/mol
* C#C/C(F)=C1\CO1.Cl, Ea = 51.9 ± 0.6 kcal/mol, reaction energy +26.6 ± 0.6 kcal/mol  (loss of hydrogen chloride)
* O=C(Cl)CCC#CF, Ea = 52.2 ± 0.6 kcal/mol, reaction energy -20.4 ± 0.6 kcal/mol
* C#C/C(F)=C1/CO1.Cl, Ea = 55.7 ± 0.6 kcal/mol, reaction energy +27.2 ± 0.6 kcal/mol  (loss of hydrogen chloride)
* C#C/C(F)=C(\Cl)CO, Ea = 68.9 ± 0.7 kcal/mol, reaction energy -12.3 ± 0.6 kcal/mol
O=CC1NCS1.OC1=C2CON2N1
* OC1=NN2OC[C@]12[C@@H](O)[C@@H]1NCS1, Ea = 13.1 ± 0.9 kcal/mol, reaction energy -52.9 ± 0.9 kcal/mol  (addition)
N/C=C(\Cl)CCO
* C=C(Cl)CN.C=O, Ea = 52.8 ± 0.5 kcal/mol, reaction energy +27.3 ± 0.5 kcal/mol  (loss of formaldehyde)
* N[C]C(Cl)CCO, Ea = 61.1 ± 0.5 kcal/mol, reaction energy +27.6 ± 0.5 kcal/mol  ([1,2] hydrogen shift)
* N[C@H]1OCC[C@@H]1Cl, Ea = 61.2 ± 0.5 kcal/mol, reaction energy -7.1 ± 0.5 kcal/mol
* Cl.NC=C=CCO, Ea = 67.3 ± 0.5 kcal/mol, reaction energy +36.4 ± 0.5 kcal/mol  (loss of hydrogen chloride)
* C=C/C(Cl)=C/N.O, Ea = 69.7 ± 0.5 kcal/mol, reaction energy +9.2 ± 0.5 kcal/mol  (loss of water)
* NC(O)C1(Cl)CC1, Ea = 86.8 ± 0.5 kcal/mol, reaction energy +6.9 ± 0.5 kcal/mol
NC/C(CO)=C(/N)CCF
* C=C(CN)C(=N)CCF.O, Ea = 39.1 ± 0.7 kcal/mol, reaction energy +6.3 ± 0.7 kcal/mol  (loss of water)
* C=C(CO)C(=N)CCF.N, Ea = 72.4 ± 0.7 kcal/mol, reaction energy +10.3 ± 0.7 kcal/mol  (loss of ammonia)
* NC/C(CO)=C(/[NH3+])[CH-]CF, Ea = 74.4 ± 0.7 kcal/mol, reaction energy +49.3 ± 0.7 kcal/mol  ([1,3] hydrogen shift)
* NC[C@]1([C@@H](N)CCF)CO1, Ea = 76.9 ± 0.7 kcal/mol, reaction energy +12.5 ± 0.7 kcal/mol
* N[C@H](CCF)[C@@]1(CO)CN1, Ea = 85.3 ± 0.7 kcal/mol, reaction energy +12.0 ± 0.7 kcal/mol
C=C1C(=C)C(O)C1=O
* O=C1C2=C(CC2)C1O, Ea = 61.8 ± 0.3 kcal/mol, reaction energy +30.9 ± 0.3 kcal/mol  (ring closure (ring of 4))
* C=CC(=C)C=O.[C-]#[O+], Ea = 69.1 ± 0.3 kcal/mol, reaction energy -13.8 ± 0.3 kcal/mol  (loss of carbon monoxide)